Calculated start, saddle point and product (electronic energies, gas phase; ±0.8 kcal/mol)

C=C(N)C(=N\N)/C(O)=C\CC → CC[C@H]1C(=O)/C(=N/N)[C@@]1(C)N

Reactant (Å):
C -1.31 -1.51 1.20
C -0.82 -0.27 1.07
N -1.60 0.88 0.97
C 0.64 0.00 1.16
N 1.24 0.10 2.29
N 0.52 -0.01 3.44
C 1.50 0.23 -0.02
O 2.78 0.57 0.30
C 1.18 0.13 -1.32
C -0.11 -0.26 -1.98
C -0.41 0.65 -3.18
H -0.63 -2.34 1.31
H -2.37 -1.71 1.18
H -1.16 1.66 0.52
H -2.55 0.74 0.69
H 1.11 -0.32 4.19
H -0.33 -0.56 3.35
H 2.83 0.56 1.26
H 2.01 0.33 -1.99
H -0.02 -1.29 -2.34
H -0.94 -0.25 -1.30
H -1.30 0.32 -3.71
H 0.43 0.64 -3.89
H -0.56 1.68 -2.86

Transition state (Å), 43.5 kcal/mol above it:
C -1.74 -0.25 2.41
C -1.11 0.56 1.41
N -1.70 1.59 0.83
C 0.14 0.05 0.84
N 1.29 0.61 0.82
N 1.44 1.80 1.52
C -0.13 -1.33 0.25
O -0.54 -2.21 1.11
C -0.00 -1.48 -1.10
C 0.47 -0.45 -2.08
C 1.92 -0.67 -2.52
H -2.77 0.01 2.64
H -1.13 -0.36 3.30
H -1.34 1.95 -0.04
H -2.64 1.84 1.08
H 2.23 2.30 1.15
H 0.61 2.39 1.56
H -1.54 -1.31 1.93
H -0.17 -2.48 -1.47
H 0.38 0.55 -1.65
H -0.18 -0.48 -2.96
H 2.59 -0.58 -1.67
H 2.21 0.06 -3.28
H 2.04 -1.67 -2.95

Product (Å), at -4.7 kcal/mol:
C -1.57 -0.25 1.61
C -0.48 0.26 0.69
N -0.77 1.65 0.36
C 0.92 0.07 1.25
N 1.64 0.66 2.13
N 1.03 1.67 2.80
C 1.22 -1.03 0.29
O 2.12 -1.81 0.11
C -0.11 -0.77 -0.45
C 0.09 -0.21 -1.85
C 0.52 -1.29 -2.82
H -2.54 -0.23 1.10
H -1.64 0.36 2.51
H -0.14 1.99 -0.36
H -1.71 1.75 -0.00
H 1.70 2.28 3.23
H 0.27 2.13 2.31
H -1.37 -1.28 1.91
H -0.78 -1.64 -0.48
H 0.85 0.58 -1.82
H -0.83 0.26 -2.19
H 1.43 -1.78 -2.48
H 0.71 -0.87 -3.81
H -0.25 -2.05 -2.92

Bond lengths, start to saddle to product (Å; atoms in order): O8–H18 0.97, 1.58, 3.96; C1–H18 4.62, 1.18, 1.09; C2–C9 3.14, 3.42, 1.58


CCC(C)C(=N)N → C=C.CC=C(N)N (loss of ethylene)

Reactant (Å):
C 1.16 1.84 0.14
C 1.20 0.39 -0.34
C 0.26 -0.52 0.45
C 0.37 -1.97 -0.02
C -1.17 -0.03 0.39
N -1.76 0.30 1.47
N -1.70 0.07 -0.88
H 1.38 1.90 1.20
H 0.18 2.27 -0.02
H 1.89 2.45 -0.40
H 2.21 -0.01 -0.23
H 0.96 0.34 -1.40
H 0.52 -0.47 1.50
H 0.17 -2.06 -1.09
H -0.32 -2.62 0.51
H 1.39 -2.33 0.14
H -2.72 0.60 1.28
H -2.71 0.14 -0.94
H -1.30 -0.51 -1.60

Transition state (Å), 59.0 kcal/mol above it:
C 1.07 1.93 0.27
C 1.36 0.63 -0.17
C 0.15 -0.79 0.48
C 0.52 -2.00 -0.33
C -1.08 -0.15 0.31
N -1.28 0.93 1.08
N -1.82 -0.35 -0.84
H 1.61 2.33 1.12
H -0.34 1.56 0.97
H 0.68 2.65 -0.43
H 2.23 0.13 0.24
H 1.21 0.41 -1.23
H 0.49 -0.79 1.51
H 0.33 -1.84 -1.39
H -0.04 -2.89 -0.02
H 1.58 -2.23 -0.21
H -2.07 1.49 0.78
H -2.73 0.08 -0.84
H -1.86 -1.30 -1.17

Product (Å), at 32.6 kcal/mol:
C 1.66 2.92 0.87
C 2.07 1.74 0.42
C -0.09 -1.28 0.06
C 0.06 -2.63 -0.58
C -1.15 -0.49 -0.13
N -1.38 0.72 0.55
N -2.18 -0.77 -1.04
H 2.11 3.39 1.74
H -0.58 1.00 1.09
H 0.87 3.47 0.38
H 2.86 1.19 0.91
H 1.62 1.27 -0.44
H 0.70 -0.92 0.71
H 0.11 -2.58 -1.67
H -0.78 -3.30 -0.33
H 0.96 -3.13 -0.24
H -1.64 1.46 -0.09
H -3.09 -0.57 -0.65
H -2.14 -1.70 -1.41

Changing bonds at start, saddle and product (Å; atoms numbered as listed): C1–H9 1.09, 1.61, 2.96; C2–C3 1.53, 1.98, 3.73; N6–H9 3.15, 1.14, 1.01


CCN(O)C(C)SN(C)C=O → C/C=N/C(C)SN(C)C=O.O (loss of water)

Reactant (Å):
C -0.08 0.67 -3.02
C -0.86 -0.02 -1.92
N 0.05 -0.58 -0.91
O 0.67 -1.71 -1.56
C -0.68 -1.12 0.24
C 0.24 -1.95 1.13
S -1.47 0.22 1.18
N -0.17 1.00 1.90
C 0.56 2.03 1.17
C 0.19 0.67 3.19
O 1.11 1.17 3.79
H -0.77 1.08 -3.76
H 0.51 1.49 -2.62
H 0.58 -0.03 -3.53
H -1.50 0.69 -1.41
H -1.48 -0.83 -2.32
H 1.60 -1.53 -1.46
H -1.54 -1.73 -0.08
H 0.59 -2.82 0.59
H -0.31 -2.27 2.02
H 1.09 -1.35 1.44
H 1.28 2.47 1.86
H 1.08 1.59 0.32
H -0.13 2.79 0.82
H -0.46 -0.10 3.61

Transition state (Å), 56.3 kcal/mol above it:
C -0.51 0.92 -2.81
C -0.95 -0.17 -1.86
N -0.10 -0.43 -0.82
O 0.12 -2.29 -1.81
C -0.71 -0.94 0.37
C 0.23 -1.80 1.18
S -1.25 0.57 1.28
N 0.17 1.20 1.88
C 1.01 2.06 1.05
C 0.59 0.86 3.15
O 1.62 1.23 3.65
H -1.09 0.89 -3.73
H -0.64 1.91 -2.36
H 0.55 0.80 -3.05
H -2.02 -0.17 -1.61
H -0.75 -1.24 -2.37
H 0.63 -3.11 -1.94
H -1.66 -1.44 0.17
H 0.45 -2.69 0.61
H -0.23 -2.08 2.13
H 1.16 -1.27 1.38
H 1.79 2.48 1.68
H 1.46 1.47 0.24
H 0.40 2.85 0.62
H -0.14 0.21 3.65

Product (Å), at -33.1 kcal/mol:
C -1.05 0.34 -3.11
C -1.52 -0.04 -1.74
N -0.71 -0.26 -0.79
O 2.00 -0.57 -1.79
C -1.27 -0.61 0.50
C -0.60 -1.86 1.03
S -1.19 0.79 1.66
N 0.46 0.97 1.94
C 1.27 1.81 1.07
C 1.05 0.32 3.00
O 2.24 0.35 3.24
H -1.44 -0.37 -3.84
H -1.45 1.32 -3.37
H 0.03 0.36 -3.16
H -2.60 -0.12 -1.59
H 1.16 -0.49 -1.31
H 2.67 -0.67 -1.11
H -2.36 -0.76 0.44
H -0.73 -2.67 0.31
H -1.03 -2.16 1.98
H 0.47 -1.70 1.15
H 2.19 2.06 1.60
H 1.51 1.29 0.14
H 0.71 2.71 0.83
H 0.32 -0.23 3.60

Changing bonds at start, saddle and product (Å; atoms numbered as listed): C2–H16 1.10, 1.21, 2.75; N3–O4 1.45, 2.12, 2.91; O4–H16 2.44, 1.48, 0.97